Lowest calculated barriers found (gas phase, electronic energies; relative to the pair in contact; products in contact; machine-learned potential)

reactant: O=S(=O)(Cl)Cc1ccco1.[BH4-]
product: B.Cc1ccco1.O=S([O-])Cl
reaction energy: -110 ± 3 kJ/mol
barrier: 85 ± 3 kJ/mol

reactant: O=S(=O)(Cl)Cc1ccco1.[BH4-]
product: [BH3-]C(/C=C\C=O)CS(=O)(=O)Cl
reaction energy: -85 ± 3 kJ/mol
barrier: 221 ± 3 kJ/mol

reactant: O=S(=O)(Cl)CCCl.[BH4-]
product: B.O=[SH](=O)CCCl.[Cl-]
reaction energy: -9 ± 3 kJ/mol
barrier: 49 ± 3 kJ/mol

reactant: O=S(=O)(Cl)CCCl.[BH4-]
product: B.CCS(=O)(=O)Cl.[Cl-]
reaction energy: -57 ± 3 kJ/mol
barrier: 90 ± 2 kJ/mol

reactant: O=S(=O)(Cl)CCCl.[BH4-]
product: O=[SH](=O)CCCl.[BH3-]Cl
reaction energy: -158 ± 3 kJ/mol
barrier: 141 ± 3 kJ/mol

reactant: CC(=O)CCS(=O)(=O)Cl.[BH4-]
product: B.CC(=O)CC[SH](=O)=O.[Cl-]
reaction energy: 6 ± 3 kJ/mol
barrier: 66 ± 3 kJ/mol

reactant: CC(=O)CCS(=O)(=O)Cl.[BH4-]
product: CC(=O)CC[SH](=O)=O.[BH3-]Cl
reaction energy: -150 ± 3 kJ/mol
barrier: 154 ± 3 kJ/mol

reactant: CC(=O)CCS(=O)(=O)Cl.[BH4-]
product: BO[C-](C)CCS(=O)(=O)Cl.[H][H]
reaction energy: 138 ± 3 kJ/mol
barrier: 323 ± 9 kJ/mol

reactant: O=S(=O)(Cl)CCc1ccccc1.[BH4-]
product: B.CCc1ccccc1.O=S([O-])Cl
reaction energy: -100 ± 4 kJ/mol
barrier: 90 ± 4 kJ/mol

reactant: O=S(=O)(Cl)CCc1ccccc1.[BH4-]
product: O=[SH](=O)CCc1ccccc1.[BH3-]Cl
reaction energy: -154 ± 4 kJ/mol
barrier: 147 ± 4 kJ/mol

reactant: C[Si](C)(C)CS(=O)(=O)Cl.[BH4-]
product: B.C[Si](C)(C)C[SH](=O)=O.[Cl-]
reaction energy: 3 ± 3 kJ/mol
barrier: 69 ± 3 kJ/mol

reactant: C[Si](C)(C)CS(=O)(=O)Cl.[BH4-]
product: C[Si](C)(C)C[SH](=O)=O.[BH3-]Cl
reaction energy: -139 ± 3 kJ/mol
barrier: 171 ± 4 kJ/mol

reactant: C[Si](C)(C)CS(=O)(=O)Cl.[BH4-]
product: C.[BH3-][Si](C)(C)CS(=O)(=O)Cl
reaction energy: -38 ± 3 kJ/mol
barrier: 226 ± 3 kJ/mol

reactant: C#CCS(=O)(=O)Cl.[BH4-]
product: B.C#CC.O=S([O-])Cl
reaction energy: -121 ± 2 kJ/mol
barrier: 83 ± 2 kJ/mol

reactant: C#CCS(=O)(=O)Cl.[BH4-]
product: C#CC[SH](=O)=O.[BH3-]Cl
reaction energy: -156 ± 3 kJ/mol
barrier: 139 ± 2 kJ/mol